Calculated relative energies of isomers, kcal/mol (gas phase, electronic energies; best shapes found; ±0.6 kcal/mol)

| isomer | energy |
|---|---|
| C[Si](C)(C)C1CSCS1 | 0.0 |
| C[Si](C)(C)/C=C/SCS | 17.7 |
| [CH2-][S+]1SCC1[Si](C)(C)C | 44.7 |